Loss of ammonia, calculated (electronic energies, gas phase; products apart; closed-shell steps only; ±2 kJ/mol)

(reaction energy; kJ/mol)
C[C@H](N)C[C@@H](N)N=O | C=CCC(N)N=O.N | 73
CC(C)C1(N)[BH2-][NH2+]CC1 | CC(C)C1=[BH-][NH2+]CC1.N | 107
CCCN(S)CSN | CCCN(S)C=S.N | -30
CCCC(CN)CCN | C=CC(CN)CCC.N | 56
C[C@]1(N)NCC[C@@]1(O)CCl | C=C1NCCC1(O)CCl.N | 68
CC(N)(N)OCON | C=C(N)OCON.N | 78